Computed barriers and reaction energies (gas phase, no zero-point energy; relative to separate molecules; ±0.8 kcal/mol)

FC1([NH2:1])NCO1.SC1C(=[CH2:2])[NH:3]1>>F[C@@]1([NH:1][CH2:2][C-]2[C@H](S)[NH2+:3]2)NCO1
broken N1-H4; formed N1-C2, H4-N3
barrier 53.7 kcal/mol, reaction energy 19.7 kcal/mol